Calculated reaction energies (gas phase, electronic energies; reactants and products apart; closed-shell steps only)

{
  "reactant": "CCC(=CCl)CC",
  "reactions_kcal_mol": [
    {
      "product": "C/C=C(\\CC)CCl",
      "reaction_energy": -0.1,
      "error": 0.5,
      "type": "[1,3] hydrogen shift"
    }
  ]
}

* * *

{
  "reactant": "COC=[N+]=[N-].O=[N+]([O-])O",
  "reactions_kcal_mol": [
    {
      "product": "COC(N=N)O[N+](=O)[O-]",
      "reaction_energy": -20.5,
      "error": 0.6,
      "type": "addition"
    }
  ]
}

* * *

{
  "reactant": "CC#CC=[N+]=[N-].CO",
  "reactions_kcal_mol": [
    {
      "product": "C/C=C(\\C=[N+]=[N-])OC",
      "reaction_energy": -31.2,
      "error": 0.6,
      "type": "addition"
    },
    {
      "product": "CC#C/C=N\\NCO",
      "reaction_energy": -24.6,
      "error": 0.6,
      "type": "addition"
    }
  ]
}

* * *

{
  "reactant": "C[C@H]1N[Si@@H]2CCCC=C=C12",
  "reactions_kcal_mol": [
    {
      "product": "CC=C=C=CCCC[SiH]=N",
      "reaction_energy": 31.7,
      "error": 0.7
    },
    {
      "product": "CC1C#CCCC/C=[SiH]/N1",
      "reaction_energy": 16.7,
      "error": 0.7
    }
  ]
}

* * *

{
  "reactant": "C#C[C@H]1OCCS[C@@]1(C)F",
  "reactions_kcal_mol": [
    {
      "product": "C=C=CC(C)(F)SCC=O",
      "reaction_energy": -0.4,
      "error": 0.7
    },
    {
      "product": "C=C=COCCSC(=C)F",
      "reaction_energy": 21.7,
      "error": 0.7
    },
    {
      "product": "C#C[C@@H](OCC=S)[C@H](C)F",
      "reaction_energy": 20.5,
      "error": 0.7
    }
  ]
}

* * *

{
  "reactant": "[N-]=[N+]=Cc1ccncc1",
  "reactions_kcal_mol": [
    {
      "product": "C1=CC2=CN=NC2C=N1",
      "reaction_energy": 22.5,
      "error": 0.6,
      "type": "ring closure (ring of 5)"
    },
    {
      "product": "C1=C[C@]23C=NN2[C@@H]3C=N1",
      "reaction_energy": 62.6,
      "error": 0.7
    }
  ]
}

* * *

{
  "reactant": "C/C(F)=N\\C(=S)C(=S)C#N",
  "reactions_kcal_mol": [
    {
      "product": "CC1(F)N=C(C(=S)C#N)S1",
      "reaction_energy": 9.2,
      "error": 0.7,
      "type": "ring closure (ring of 4)"
    },
    {
      "product": "N#CC(=S)C1=NC(F)CS1",
      "reaction_energy": -6.4,
      "error": 0.7
    }
  ]
}

* * *

{
  "reactant": "C=CN(C)C.CS(=O)(=O)C=[N+]=[N-]",
  "reactions_kcal_mol": [
    {
      "product": "CN(C)[C@H]1C[C@@H](S(C)(=O)=O)N=N1",
      "reaction_energy": -35.6,
      "error": 0.9,
      "type": "[3+2] cycloaddition"
    },
    {
      "product": "CN(C)CCOS(C)(=O)=C=[N+]=[N-]",
      "reaction_energy": 27.6,
      "error": 0.8,
      "type": "addition"
    }
  ]
}

* * *

{
  "reactant": "CC1=C(Br)C1C.NC1(N)COC1",
  "reactions_kcal_mol": [
    {
      "product": "C/C=C(\\Br)C1(C)CC(N)(N)CO1",
      "reaction_energy": -78.5,
      "error": 0.8
    },
    {
      "product": "C[C@H]1[C@H](C)C1(Br)NC1(N)COC1",
      "reaction_energy": -44.5,
      "error": 0.8,
      "type": "addition"
    }
  ]
}

* * *

{
  "reactant": "C[C@]12CC(=O)[C@H](O1)N2O",
  "reactions_kcal_mol": [
    {
      "product": "C/C(CC(=O)C=O)=N\\O",
      "reaction_energy": -18.9,
      "error": 0.7
    },
    {
      "product": "CC(=O)CC(=O)/C=N/O",
      "reaction_energy": -24.8,
      "error": 0.7
    },
    {
      "product": "CC1(N=O)CC(O)=CO1",
      "reaction_energy": 5.9,
      "error": 0.6
    }
  ]
}

* * *

{
  "reactant": "[N-]=[N+]=CC(F)F",
  "reactions_kcal_mol": [
    {
      "product": "C=C(F)F.N#N",
      "reaction_energy": -44.5,
      "error": 0.4,
      "type": "loss of nitrogen"
    },
    {
      "product": "N=NC=C(F)F",
      "reaction_energy": 10.0,
      "error": 0.4,
      "type": "[1,4] hydrogen shift"
    }
  ]
}

* * *

{
  "reactant": "C=N/C(N)=C\\C.PC#CCCl",
  "reactions_kcal_mol": [
    {
      "product": "C=NC(=N)C(C)/C(=C/P)CCl",
      "reaction_energy": -41.0,
      "error": 0.8,
      "type": "addition"
    }
  ]
}